Calculated reaction path (electronic energies, gas phase; from a machine-learned potential, ±0.4 kcal/mol)

O=C1BCC1 → B1OC12CC2

Reactant (Å):
O -0.533 2.197 -0.824
C -0.436 1.065 -0.421
B -1.016 0.109 0.760
C 0.272 -0.776 0.562
C 0.555 -0.058 -0.793
H -2.031 0.012 1.366
H 1.022 -0.493 1.308
H 0.197 -1.860 0.563
H 0.170 -0.622 -1.644
H 1.576 0.253 -1.006

Transition state (Å), 26.9 kcal/mol above it:
O -0.457 1.692 0.083
C -0.606 0.511 -0.629
B -1.102 0.474 0.744
C 0.302 -0.565 0.445
C 0.564 -0.228 -1.061
H -1.891 0.363 1.606
H 1.073 -0.119 1.066
H 0.037 -1.599 0.612
H 0.409 -1.065 -1.726
H 1.443 0.367 -1.268

Product (Å), at -6.0 kcal/mol:
O -0.388 1.534 0.676
C -0.340 0.133 0.107
B -1.538 0.854 0.627
C 0.768 -0.806 0.354
C 0.497 -0.252 -1.043
H -2.664 1.037 0.921
H 1.636 -0.411 0.862
H 0.533 -1.838 0.565
H 0.072 -0.906 -1.791
H 1.197 0.484 -1.408

Changing bonds at start, saddle and product (Å; atoms numbered as listed): B3–C4 1.58, 1.77, 2.86; O1–B3 2.67, 1.53, 1.34; C2–C4 2.20, 1.77, 1.47